Isomers by computed energy, kcal/mol (electronic energies, gas phase; best shapes found)

isomer,energy
CC(=O)/C(C)=C\NCC(O)Br,0.0
CC(=O)[C@]1(C)CNC[C@H](Br)O1,0.5 ± 0.8
CC(=O)C(C)(O)CN/C=C/Br,10.1 ± 0.8
C=NC[C@H](Br)O[C@H](C)C(C)=O,19.1 ± 0.8
CC(=O)C(C)([O-])C[NH+]1CC1Br,64.4 ± 0.8
CC(=O)C1(C)C[NH2+]C[C-](Br)O1,68.4 ± 0.8

isomer,energy
C=N/C(F)=C\NC(C)=S,0.0
CC1=NC=C(F)N(C)S1,6.1 ± 0.6
C/N=C(F)\C=N/C(C)=S,10.2 ± 0.7
C=C1N=CC(F)N(C)S1,14.7 ± 0.6
C=C1NC=C(F)N(C)S1,17.1 ± 0.6
C[C@H]1N=C[C@]2(F)CN2S1,21.8 ± 0.6
C=C/N=C\C(F)=[N+](\C)[S-],37.6 ± 0.7
C=C=N/C=C(/F)N(C)S,42.9 ± 0.6

isomer,energy
CC(=C=CO)C#[N+][S-],0.0
CC(C#CO)C#[N+][S-],12.6 ± 0.6
C/C(C#CO)=C/N=S,17.1 ± 2.1
CC(=C=NS)C#CO,18.5 ± 0.6
CC(=C=[NH+]S)C#C[O-],27.7 ± 0.6
CC(=C=C[O-])C#[N+]S,38.7 ± 0.6

isomer,energy
CC(C)CSC(C)(C)C,0.0
CCC(C)SC(C)(C)C,0.2 ± 0.6
CCC(C)SCC(C)C,1.8 ± 0.6

isomer,energy
CC(C)=C1C=NCS1,0.0
CC1(C)SC12C=NC2,28.6 ± 0.6
C=N/C=C1\SC1(C)C,29.8 ± 0.6
C/N=C\[C@]12C[C@@]1(C)S2,49.2 ± 0.6

isomer,energy
CC1(Br)CCCOC1,0.0
C[C@H]1C[C@@](C)(Br)CO1,2.0 ± 0.6
C[C@H]1C[C@@](C)(Br)[C@@H]1O,10.8 ± 0.6
C=CCC(C)(Br)CO,12.3 ± 0.6